Isomers, calculated energies in kcal/mol (electronic energies, gas phase; best shapes found; machine-learned potential)

C=[NH+]/C(C#N)=C/[S-]  0.0
C1=C2NCN=C2S1  10.4 ± 2.1
S=CC1=C=NCN1  39.7 ± 2.1

C=C1NCCO1  0.0
C#CNCCO  32.6 ± 0.4
[C]1COCCN1  35.3 ± 0.4

O=c1occ(S)c(=O)o1  0.0
O=C1OCC(=S)C(=O)O1  10.6 ± 0.6
C=C1SOC(=O)OC1=O  19.4 ± 0.6
O=C=C1COC(=O)OS1  34.3 ± 0.6

CC#CC1=C(C)CCC1=N  0.0
C=C(C)C1=C=C(C)NC1=C  43.7 ± 0.7
C=C(C)C(=C=CC)C1=NC1  47.2 ± 0.7
C=C(C)/C(C#CC)=C1\CN1  50.9 ± 0.7

C=NC#CCCC(=O)O  0.0
OC1CC=C2CN=C2O1  2.2 ± 0.6
C=NC1=C=CCC(O)O1  34.5 ± 0.6
C1=CCC2OCNC=1O2  39.0 ± 0.6

CCN[C@@H]1CC(=N)[C@@H](O)[C@H]1C  0.0
CCN[C@H](C)[C@H](C)[C@H](O)C#N  5.3 ± 0.8
CCNC(CC)CC(=N)C=O  10.6 ± 0.8

CC/C=C\C(=O)F  0.0
C=CCCC(=O)F  1.4 ± 0.5
OC1(F)C=CCC1  2.6 ± 0.5
OC1C=C(F)CC1  12.0 ± 0.5
O[C@@]12CC[C@@H]1[C@@H]2F  42.4 ± 0.5

C/C([O-])=C/C(=O)CC1CC1  0.0
C[C@@]1([O-])[C@H]2CC[C@@H]1C(=O)C2  1.1 ± 0.4
CC(=O)C/C([O-])=C\C1CC1  18.5 ± 0.4
[CH2-][C@@H]1CC(=O)[C@H](C(C)=O)C1  27.8 ± 0.5
CC(=O)C1CC[CH-]CC1=O  29.1 ± 0.6
CC(=O)CC(=O)CC1[CH-]C1  57.4 ± 0.5
[CH2-]C[C@@H]1CC(=O)[C@H]1C(C)=O  58.7 ± 0.5
[CH2-]C[C@@H]1CC(=O)[C@@H]1C(C)=O  59.1 ± 0.5

C=CC#CC(=S)C#N  0.0
C=CC#CC#CN=S  50.8 ± 2.1
[S-][N+]#CC1=C=C=CC1  79.4 ± 2.1
S=NC1=C=C=C=CC1  95.2 ± 2.1

COC1=N[C@@H](C)NC[C@H]1C  0.0
COC(/N=C(\C)N)=C(C)C  12.1 ± 0.7
C=C(C)/C(=N\C(C)N)OC  16.1 ± 0.7